Isomers by computed energy, kcal/mol (electronic energies, gas phase; best shapes found; ±0.6 kcal/mol)

isomer,energy
C=NOC1COC1=O,0
C=CC(=O)OCN=O,3
O=NCOC1=CCO1,46

isomer,energy
C=C(C)/C(C)=C(/F)CC,0
C/C=C(\F)C(C)=C(C)C,0
C=C(C)/C(C)=C(\F)CC,1
CCC1(F)CC(C)=C1C,1
C/C=C(\F)[C@]1(C)C[C@H]1C,7

isomer,energy
CC1=CCOBC1C,0
C=C/C(C)=C(/C)BO,5
CC1=C(C)C2C[O+]2[BH2-]1,58

isomer,energy
CCN(C)C(C)(Br)CC,0
CCC(Br)CN(C)CC,7
CC[C-](Br)C[NH+](C)CC,64